Computed reactions, easiest found (electronic energies, gas phase; products apart; ±1.5 kJ/mol)

C=CCOCC(=C)CO

| product | barrier (kJ/mol) | reaction energy (kJ/mol) |
|---|---|---|
| O/C=C1/CCCCOC1 | 191 | -98 |
| C=C(C)CO.C=CC=O | 191 | -5 |
| C=C(C=O)CO.C=CC | 192 | -10 |
| OCC1CCC=COC1 | 197 | -92 |
| C=CCOCC(C)C=O | 288 | -52 |
| C=C(CO)COC1CC1 | 310 | +22 |
| C=CCOCC=C.C=O | 386 | +88 |